Calculated reactions, lowest barriers found (gas phase, no zero-point energy; reactants and products apart)

Reactions of O=C1SC2C=C2C1=O

| product | barrier (kJ/mol) | reaction energy (kJ/mol) | kind |
|---|---|---|---|
| O=C=C1C=C1.O=C=S | 134 ± 3 | 62 ± 2 | retro-[4+2] cycloaddition |
| O=C1S[C@]23C=C2[C@@]13O | 370 ± 2 | 162 ± 2 |  |

---

Reactions of C=C(OCSN)N1CC1

| product | barrier (kJ/mol) | reaction energy (kJ/mol) | kind |
|---|---|---|---|
| NSCOC1=NCCC1 | 188 ± 9 | -191 ± 3 | [1,3] shift of a group |
| C=C(/N=C/C)OCSN | 217 ± 9 | -87 ± 3 |  |
| C/C(OCSN)=[N+]1\[CH-]C1 | 285 ± 3 | 176 ± 3 | [1,4] hydrogen shift |
| C#CN1CC1.NSCO | 343 ± 3 | 160 ± 3 |  |

---

Reactions of CC=C1OCO1.N=NC12N=S1N2

| product | barrier (kJ/mol) | reaction energy (kJ/mol) | kind |
|---|---|---|---|
| CC1NN=C2NSN2C12OCO2 | 89 ± 4 | -142 ± 4 |  |
| C=CC1(N(N)C23N=S2N3)OCO1 | 91 ± 4 | -86 ± 4 | addition |

---

Reactions of B/C=C(\C)[C@H]1COB[C@@H]1OC

| product | barrier (kJ/mol) | reaction energy (kJ/mol) | kind |
|---|---|---|---|
| B/C=C(\C)C(=C)COBOC | 193 ± 3 | -112 ± 3 |  |

---

Reactions of C=NC(C)(BCC)CCC

| product | barrier (kJ/mol) | reaction energy (kJ/mol) | kind |
|---|---|---|---|
| C=CC.CCB/C(C)=N/C | 219 ± 3 | 87 ± 3 | loss of propene |
| [CH]NC(C)(BCC)CCC | 351 ± 3 | 139 ± 3 | [1,2] hydrogen shift |

---

Reactions of CC1=NC(N=O)=CC(C)C1

| product | barrier (kJ/mol) | reaction energy (kJ/mol) | kind |
|---|---|---|---|
| CC1=CC(N=O)=NC(C)C1 | 187 ± 3 | 6 ± 3 | [1,5] hydrogen shift |
| CC1=CC(C)CC(N=O)=N1 | 195 ± 3 | 8 ± 9 | [1,5] hydrogen shift |
| C=C(C)/N=C(\C=C\C)N=O | 212 ± 3 | 108 ± 3 | ring opening |
| C[C@]12CC(N=O)=N[C@@]1(C)C2 | 225 ± 3 | 50 ± 9 |  |
| CC1(C)CC=CC(N=O)=N1 | 257 ± 3 | 14 ± 3 | [1,5] shift of a group |
| C[C@H]1[C@H]2C(N=O)=N[C@@H](C)[C@@H]12 | 279 ± 3 | 69 ± 3 |  |
| C[C@H]1C=C(N=O)N2C[C@H]2C1 | 319 ± 9 | 88 ± 3 |  |